Computed reactant, transition state and product (gas phase, no zero-point energy; machine-learned potential, ±0.6 kcal/mol)

C=N/C(N=O)=C(/C)CC → C=N/C(=N/O)C(=C)CC ([1,5] hydrogen shift)

Start (Å)
C -1.20 2.82 0.36
N -0.29 1.93 0.35
C -0.37 0.90 -0.60
N -1.07 1.24 -1.80
O -1.43 0.30 -2.50
C 0.33 -0.25 -0.42
C 0.32 -1.41 -1.37
C 1.16 -0.43 0.82
C 0.45 -1.34 1.82
H -1.12 3.62 1.08
H -2.06 2.83 -0.32
H 1.12 -2.10 -1.11
H 0.44 -1.08 -2.40
H -0.63 -1.94 -1.33
H 2.11 -0.88 0.53
H 1.35 0.54 1.28
H 0.22 -2.31 1.38
H -0.48 -0.89 2.15
H 1.08 -1.51 2.69

Saddle point (Å), 17.4 kcal/mol above the start
C -1.55 2.61 0.38
N -0.62 1.74 0.48
C -0.54 0.78 -0.55
N -0.76 1.19 -1.80
O -0.75 0.35 -2.77
C 0.19 -0.41 -0.32
C 0.06 -1.46 -1.26
C 1.29 -0.42 0.70
C 0.84 -1.17 1.95
H -1.62 3.38 1.14
H -2.26 2.62 -0.45
H 0.82 -2.23 -1.23
H -0.06 -0.72 -2.29
H -0.95 -1.84 -1.44
H 2.15 -0.92 0.27
H 1.56 0.60 0.97
H 0.55 -2.20 1.71
H -0.02 -0.67 2.41
H 1.64 -1.21 2.68

Product (Å), -11.8 kcal/mol from the start
C -1.97 2.03 0.62
N -0.83 1.47 0.57
C -0.51 0.76 -0.61
N -0.81 1.32 -1.73
O -0.41 0.68 -2.89
C 0.26 -0.49 -0.42
C -0.12 -1.63 -1.01
C 1.46 -0.42 0.49
C 1.12 -0.77 1.93
H -2.21 2.62 1.49
H -2.70 1.94 -0.19
H 0.45 -2.54 -0.87
H 0.05 -0.14 -2.64
H -1.03 -1.70 -1.59
H 2.22 -1.11 0.11
H 1.89 0.58 0.44
H 0.72 -1.78 2.00
H 0.38 -0.07 2.33
H 2.01 -0.71 2.56

Bond lengths, start to saddle to product (Å; atoms in order): C7–H13 1.09, 1.27, 2.22; O5–H13 2.33, 1.36, 0.97


C=C[C@@H]1OC[C@@H](P)[C@@H]1Cl → C/C=C\[C@@H](Cl)[C@H](P)C=O

Start (Å)
C -1.96 -0.60 -1.51
C -1.78 0.57 -0.90
C -1.03 0.88 0.37
O 0.10 1.69 0.06
C 1.13 0.81 -0.40
C 0.89 -0.55 0.28
P 2.27 -1.27 1.28
C -0.35 -0.25 1.13
Cl -1.34 -1.68 1.52
H -2.48 -0.64 -2.46
H -1.61 -1.53 -1.10
H -2.16 1.47 -1.37
H -1.67 1.47 1.03
H 2.08 1.27 -0.12
H 1.08 0.71 -1.49
H 0.62 -1.30 -0.46
H 2.65 -0.06 1.90
H 3.26 -1.17 0.28
H -0.05 0.16 2.10

Saddle point (Å), 48.5 kcal/mol above the start
C -1.26 -0.16 -1.64
C -1.83 0.71 -0.69
C -1.20 0.78 0.55
O 0.37 1.54 0.08
C 0.94 0.53 -0.51
C 0.84 -0.70 0.36
P 2.26 -0.95 1.54
C -0.46 -0.41 1.17
Cl -1.49 -1.86 1.30
H -1.53 -0.02 -2.68
H -1.11 -1.19 -1.36
H -2.40 1.57 -1.01
H -1.55 1.51 1.27
H 1.78 0.74 -1.16
H 0.04 0.17 -1.51
H 0.74 -1.62 -0.21
H 2.42 0.41 1.88
H 3.29 -0.93 0.58
H -0.21 -0.15 2.19

Product (Å), -5.3 kcal/mol from the start
C -1.69 -0.84 -1.69
C -1.87 0.45 -0.96
C -1.33 0.81 0.21
O 1.38 2.16 0.77
C 1.68 1.16 0.17
C 0.99 -0.17 0.34
P 2.16 -1.30 1.29
C -0.35 0.02 1.04
Cl -1.04 -1.57 1.55
H -2.66 -1.30 -1.89
H -1.09 -1.56 -1.15
H -2.54 1.16 -1.42
H -1.57 1.79 0.61
H 2.52 1.16 -0.54
H -1.23 -0.66 -2.67
H 0.86 -0.63 -0.64
H 2.26 -0.46 2.43
H 3.34 -0.78 0.72
H -0.18 0.55 1.97

Bond lengths, start to saddle to product (Å; atoms in order): C3–O4 1.43, 1.81, 3.08; C5–H15 1.09, 1.40, 4.45; C1–H15 3.31, 1.35, 1.09


NC(=O)C(Cl)CSCCl → N=C(O)C(Cl)CSCCl ([1,3] hydrogen shift)

Start (Å)
N 0.04 -2.81 -0.78
C -0.39 -1.54 -0.94
O -1.02 -1.15 -1.90
C -0.03 -0.52 0.15
Cl 0.80 -1.23 1.56
C 0.79 0.59 -0.49
S 1.30 1.93 0.60
C -0.27 2.40 1.30
Cl -1.48 2.92 0.10
H 0.50 -3.10 0.06
H -0.22 -3.48 -1.48
H -0.97 -0.13 0.51
H 1.72 0.19 -0.89
H 0.21 0.99 -1.31
H -0.07 3.24 1.96
H -0.71 1.59 1.87

Saddle point (Å), 47.4 kcal/mol above the start
N 0.49 -1.71 -2.44
C 0.65 -1.17 -1.27
O 1.56 -1.83 -0.64
C -0.04 -0.01 -0.62
Cl -1.19 0.75 -1.74
C -0.71 -0.48 0.67
S -1.60 0.78 1.59
C -0.30 1.97 1.86
Cl 1.12 1.34 2.74
H -0.15 -1.38 -3.14
H 1.44 -2.41 -1.82
H 0.72 0.73 -0.40
H -1.45 -1.25 0.44
H 0.06 -0.92 1.30
H -0.73 2.77 2.45
H 0.07 2.38 0.92

Product (Å), +12.3 kcal/mol from the start
N 0.38 -1.69 -2.51
C 0.62 -1.18 -1.39
O 1.59 -1.68 -0.59
C -0.05 -0.02 -0.68
Cl -1.17 0.82 -1.76
C -0.75 -0.52 0.58
S -1.62 0.73 1.55
C -0.31 1.92 1.79
Cl 1.12 1.29 2.64
H -0.37 -1.20 -2.98
H 1.98 -2.41 -1.08
H 0.73 0.69 -0.41
H -1.52 -1.25 0.31
H -0.01 -1.00 1.21
H -0.73 2.72 2.39
H 0.04 2.33 0.85

Bond lengths, start to saddle to product (Å; atoms in order): N1–H11 1.00, 1.33, 2.27; O3–H11 2.50, 1.32, 0.97